Calculated relative energies of isomers, kcal/mol (gas phase, no zero-point energy; best shapes found; from a machine-learned potential)

CC1(N)CCCS1 < CC(=N)CCCS < C/C(N)=C\CCS < C/C(N)=C\C(C)S < C[C@@H](N)[C@H]1CCS1
0.0, 11.9 ± 0.5, 15.7 ± 0.5, 15.8 ± 0.5, 17.3 ± 0.5

---

BC(C)/C=C\C(=O)C=O < BC(C)C=C=C(O)C=O < B[C@@H](C)/C=C1\C(=O)[C@H]1O < BC(C)/C=C1/O/C1=C\O < [BH2-]=C(C)C=C=C(O)C=[OH+]
0.0, 13.4 ± 0.6, 40.8 ± 0.6, 45.1 ± 0.7, 48.7 ± 2.1